Calculated reactions, lowest barriers found (gas phase, electronic energies; relative to separate molecules; products apart, ions in contact; closed-shell steps only)

C=CC(Br)CO.N=NC(=S)C=O
1. N=NC(S)(C=O)C/C=C(/Br)CO; Ea = 1.02 ± 0.04 eV   reaction energy -0.90 ± 0.04 eV  (addition)
2. C=C[C@@H](Br)CO[C@](S)(C=O)N=N; Ea = 1.15 ± 0.04 eV   reaction energy -0.47 ± 0.04 eV  (addition)
3. N=NC(C=O)SC/C=C(/Br)CO; Ea = 1.27 ± 0.04 eV   reaction energy -0.78 ± 0.04 eV  (addition)
4. C=C[C@@H](Br)CO[C@H](O)C(=S)N=N; Ea = 1.63 ± 0.04 eV   reaction energy -0.51 ± 0.04 eV  (addition)

C[C@@]12C[C@@](ON)(CO1)N2
1. C=C(C)OCC(=N)ON; Ea = 2.13 ± 0.03 eV   reaction energy -0.46 ± 0.03 eV
2. CC1=CC(CO)(ON)N1; Ea = 2.20 ± 0.03 eV   reaction energy 0.39 ± 0.03 eV
3. CC1(NN)CC(=O)CO1; Ea = 2.49 ± 0.09 eV   reaction energy -1.82 ± 0.03 eV

CC(C)(C)N(C#[NH+])CS
1. C=S.CC(C)(C)N=C=[NH2+]; Ea = 1.32 ± 0.03 eV   reaction energy 0.30 ± 0.03 eV
2. C.CC(C)=[N+](C#N)CS; Ea = 3.24 ± 0.03 eV   reaction energy 0.74 ± 0.03 eV  (loss of methane)
3. CC(C)=[N+](C)CS.[C-]#[NH+]; Ea = 4.42 ± 0.03 eV   reaction energy 0.16 ± 0.03 eV

C=CC1(F)CO1.CCC(N)P
1. CC[C@@H](P)N[C@H](C)[C@]1(F)CO1; Ea = 2.28 ± 0.03 eV   reaction energy -0.95 ± 0.03 eV  (addition)
2. CC[C@@](N)(P)CC[C@@]1(F)CO1; Ea = 3.46 ± 0.03 eV   reaction energy -1.14 ± 0.03 eV  (addition)

NCN(CO)CO
1. C=O.NCNCO; Ea = 1.83 ± 0.02 eV   reaction energy 0.72 ± 0.02 eV  (loss of formaldehyde)
2. C=N.OCNCO; Ea = 2.61 ± 0.02 eV   reaction energy 0.84 ± 0.02 eV
3. C=NCO.NCO; Ea = 3.82 ± 0.02 eV   reaction energy 0.77 ± 0.02 eV

CCNN(C)S.O=C(C=S)CO
1. CCNN(C)SSCC(=O)CO; Ea = 1.41 ± 0.04 eV   reaction energy -1.41 ± 0.04 eV  (addition)
2. C[C@@H](NN(C)S)[C@H](S)C(=O)CO; Ea = 3.15 ± 0.04 eV   reaction energy -1.16 ± 0.04 eV  (addition)